Isomers, calculated energies in kJ/mol (gas phase, electronic energies; best shapes found)

O=C=CC(/C=C\C=O)=N\Cl  0
O=C=C=C1C=CC(O)N1Cl  32 ± 3
O=C=C=C(/C=C\C=O)NCl  86 ± 3
O=C=C=C1C[C@H]2O[C@H]2N1Cl  98 ± 3
[O-]C#CC1=CCC(O)=[N+]1Cl  128 ± 3
O=C=C1/C(=N\Cl)C1/C=C\O  154 ± 3
O=C=C1/C(=N\Cl)C1/C=C/O  155 ± 3

---

C=C/C=C/C([O-])CO  0
C=CC(/C=C\[O-])OC  1 ± 1
CO[C@H]1[C@@H]2C[C@H]([O-])[C@@H]21  158 ± 1